Lowest calculated barriers found (gas phase, no zero-point energy; products apart; from a machine-learned potential, ±3 kJ/mol)

**CC1=C=C(N)CC(O)O1**

| product | barrier (kJ/mol) | reaction energy (kJ/mol) |
|---|---|---|
| CC1=CC(=N)CC(O)O1 | 120 | -169 |
| CC(=O)/C=C(/N)CC=O | 175 | -167 |
| C=CO.CC(=O)C#CN | 182 | 64 |
| CC(O)=C=C(N)CC=O | 184 | -39 |